Calculated start, saddle point and product (electronic energies, gas phase; ±0.9 kcal/mol)

OC=C=CCc1ccc(F)cc1 → O/C=C1\[C@H]2C[C@@]23C=C[C@]1(F)C=C3

Start (Å)
C 2.496 1.184 2.636
C 1.569 0.422 2.109
C 0.646 -0.340 1.579
C -0.674 0.163 1.048
O 2.617 1.494 3.966
C -0.826 -0.146 -0.419
C -0.243 0.680 -1.380
C -0.339 0.387 -2.733
C -1.023 -0.754 -3.114
F -1.119 -1.047 -4.421
C -1.610 -1.602 -2.194
C -1.506 -1.286 -0.843
H 3.272 1.646 2.044
H 0.827 -1.407 1.476
H -0.744 1.236 1.222
H -1.486 -0.316 1.600
H 1.911 1.050 4.443
H 0.294 1.566 -1.064
H 0.101 1.022 -3.486
H -2.137 -2.481 -2.533
H -1.967 -1.936 -0.111

Saddle point (Å), 64 kcal/mol above the start
C 2.320 0.182 0.177
C 1.043 -0.136 0.298
C 0.081 -0.374 1.278
C -1.176 0.389 1.689
O 3.155 0.526 1.204
C -1.522 0.186 0.258
C -1.126 1.255 -0.615
C -0.234 0.950 -1.590
C 0.230 -0.408 -1.564
F 1.218 -0.717 -2.435
C -0.770 -1.414 -1.333
C -1.654 -1.127 -0.342
H 2.834 0.187 -0.773
H -0.057 -1.432 1.491
H -1.053 1.435 1.949
H -1.737 -0.161 2.438
H 2.643 0.488 2.017
H -1.372 2.274 -0.354
H 0.242 1.676 -2.233
H -0.689 -2.377 -1.815
H -2.318 -1.869 0.082

Product (Å), 48 kcal/mol from the start
C 2.386 -0.028 0.159
C 1.068 -0.146 0.025
C 0.034 -0.258 1.073
C -1.041 0.530 1.795
O 3.024 0.190 1.344
C -1.338 0.125 0.387
C -1.161 1.256 -0.578
C -0.286 1.012 -1.553
C 0.371 -0.329 -1.356
F 1.279 -0.616 -2.348
C -0.724 -1.384 -1.269
C -1.659 -1.154 -0.332
H 3.070 -0.097 -0.672
H -0.029 -1.286 1.416
H -0.951 1.600 1.924
H -1.461 0.005 2.641
H 2.351 0.274 2.027
H -1.697 2.184 -0.441
H 0.023 1.674 -2.347
H -0.707 -2.218 -1.954
H -2.494 -1.803 -0.113

Changing bonds at start, saddle and product (Å; atoms numbered as listed): C2–C9 5.95, 2.05, 1.56; C3–C6 2.49, 1.98, 1.58